Computed barriers and reaction energies (electronic energies, gas phase; reactants and products apart)

reactant: CC1=C[S:1][CH2:2][N:3](C)[CH2:4]1
product: CC(C=[S:1])=[CH2:4].C[N:3]=[CH2:2]
bonds: broken S1–C2, N3–C4
reaction energy: 135 ± 2 kJ/mol
barrier: 178 ± 3 kJ/mol

reactant: CN1CC([CH3:1])=C[S:2][CH2:3]1
product: CN(CC(C=[S:2])=[CH2:1])[CH3:3]
bonds: broken C1–H4, S2–C3; formed C3–H4
reaction energy: 81 ± 2 kJ/mol
barrier: 257 ± 2 kJ/mol

reactant: CN1CS[CH:2]=[C:1](C)C1
product: CN1CS[C:2][CH:1](C)C1
bonds: broken C2–H3; formed C1–H3
reaction energy: 199 ± 2 kJ/mol
barrier: 281 ± 2 kJ/mol

reactant: C[C:1]1=C[S:2][CH2:3][N:4]([CH3:5])C1
product: C[C:1](C=[S:2])(C[N:4]=[CH2:3])[CH3:5]
bonds: broken S2–C3, N4–C5; formed C1–C5
reaction energy: 51 ± 2 kJ/mol
barrier: 343 ± 2 kJ/mol

---

reactant: CC1C(=O)N1[SH:1].SCC[C:3]#[N:2]
product: CC1C(=O)N1[S:1][C:3](CCS)=[NH:2]
bonds: broken S1–H4; formed S1–C3, H4–N2
reaction energy: -51 ± 3 kJ/mol
barrier: 205 ± 3 kJ/mol

---

reactant: C[CH2:2]C1=C(C#[CH:1])C1
product: C/[CH:2]=C1\CC1=C=[CH2:1]
bonds: broken C2–H3; formed C1–H3
reaction energy: -16 ± 1 kJ/mol
barrier: 218 ± 1 kJ/mol

reactant: C#CC1=[C:1]([CH2:2]C)[CH2:3]1
product: C#CC(/[CH:1]=[CH:2]/C)=[CH2:3]
bonds: broken C1–C3, C2–H4; formed C1–H4
reaction energy: -132 ± 1 kJ/mol
barrier: 277 ± 1 kJ/mol

reactant: CCC1=[C:2](C#[CH:1])[CH2:3]1
product: CCC1=[C:2]=C=[CH:1][CH2:3]1
bonds: broken C2–C3; formed C1–C3
reaction energy: 130 ± 8 kJ/mol
barrier: 286 ± 1 kJ/mol

reactant: C(C1=[C:2](C[CH3:3])C1)#[CH:1]
product: C(=C1C[C:2]12C[CH2:3]2)=[CH2:1]
bonds: broken C3–H4; formed C1–H4, C2–C3
reaction energy: 13 ± 1 kJ/mol
barrier: 304 ± 8 kJ/mol

reactant: CCC1=C(C#[CH:1])[CH2:2]1
product: CCC1=[CH:2]C1=C=[CH2:1]
bonds: broken C2–H3; formed C1–H3
reaction energy: 28 ± 1 kJ/mol
barrier: 346 ± 1 kJ/mol